Computed reactions and their energies (gas phase, no zero-point energy; reactants and products apart; closed-shell steps only; from a machine-learned potential)

**F[B-](F)(F)[O+]1CC1c1ccc(C(F)(F)F)cc1**

| product | reaction energy (eV) |
|---|---|
| F[B-](F)(F)[O+]1CC1C1=C=CC(C(F)(F)F)=CC1 | 3.23 ± 0.05 |


**CC1SN1C#COC(=O)F**

| product | reaction energy (eV) |
|---|---|
| C=CSN=C=COC(=O)F | -1.23 ± 0.03 |
| C/C(S)=N\C#COC(=O)F | -1.14 ± 0.03 |
| CC(=S)N=C=COC(=O)F | -1.86 ± 0.03 |


**CN[C@](C)(N)C(=O)[C@@H](C)Cl**

| product | reaction energy (eV) |
|---|---|
| CC1[NH+](C)C(C)(N)C1([O-])Cl | 1.02 ± 0.03 |
| CC(=N)C(=O)C(C)Cl.CN | 0.70 ± 0.03 |
| C=CC(=O)C(C)(N)NC.Cl | 0.90 ± 0.03 |
| C[C@@H](Cl)[C@@]1(O)N(C)[C@]1(C)N | 0.72 ± 0.03 |
| C/N=C(/C)N.CCCl.[C-]#[O+] | 0.55 ± 0.03 |


**CC(C)CO/C=C/N**

| product | reaction energy (eV) |
|---|---|
| C=C(C)C.NCC=O | 0.23 ± 0.02 |
| CC(C)COCC=N | -0.08 ± 0.02 |
| C=CN.CC(C)C=O | 0.12 ± 0.02 |


**CC(F)BN.OC1CSCO1**

| product | reaction energy (eV) |
|---|---|
| CC(F)B(N)OCSCC=O.[H][H] | -0.57 ± 0.03 |
| CSC[C@H](O)OB(N)[C@@H](C)F | -2.06 ± 0.03 |
| CC(F)B(N)OCSCCO | -1.67 ± 0.03 |


**C1[C@H]2N[C@H]12.OC1=NCNO1**

| product | reaction energy (eV) |
|---|---|
| ONC/N=C(/O)N1[C@H]2C[C@H]21 | -0.42 ± 0.03 |
| ONC/N=C(/O)N1[C@@H]2C[C@H]21 | -0.44 ± 0.03 |


**N=CC#CCS.NC1C=C(F)C1**

| product | reaction energy (eV) |
|---|---|
| N[C@H]1C[C@]2(F)NC=C=C(CS)[C@H]12 | -1.14 ± 0.04 |
| N[C@H]1C[C@@]2(F)NC=C=C(CS)[C@@H]12 | -1.08 ± 0.04 |
| N=C=C=C(CS)[C@H]1[C@@H](N)C[C@@H]1F | -1.10 ± 0.04 |
| N=CC(=C=CS)[C@@]1(F)C[C@H](N)C1 | -1.47 ± 0.04 |
| N=C=C=C(CS)[C@@H]1[C@@H](F)C[C@H]1N | -1.17 ± 0.04 |
| N[C@H]1C=C(F)[C@@H]1[C@H](N)C#CCS | -0.89 ± 0.04 |


**CO[C@]1(P)C[C@@H](N=O)O1**

| product | reaction energy (eV) |
|---|---|
| COC(=P)CC(O)N=O | -0.62 ± 0.03 |
| C=CN=O.COC(=O)P | -0.46 ± 0.03 |